Calculated barriers (gas phase, electronic energies; closed-shell steps only; from a machine-learned potential)

Reactions of N#C/N=C(/Br)OC=O
→ N#CN=C=O.O=CBr: activation energy 141 ± 2 kJ/mol
→ Br.N#CN=C=O.[C-]#[O+]: activation energy 141 ± 2 kJ/mol
→ N#CBr.N#COC=O: activation energy 313 ± 2 kJ/mol

* * *

Reactions of CPCC(=O)CCCN
→ CP1CC1(O)CCCN: activation energy 226 ± 9 kJ/mol
→ C=PC.NCCCC=O: activation energy 261 ± 3 kJ/mol
→ CP/C=C(\O)CCCN: activation energy 287 ± 3 kJ/mol  ([1,3] hydrogen shift)
→ C=CCC(=O)CPC.N: activation energy 311 ± 3 kJ/mol  (loss of ammonia)
→ CCCNC(=O)CPC: activation energy 312 ± 3 kJ/mol
→ CP1CC(CCCN)O1: activation energy 340 ± 3 kJ/mol
→ C=CC(=O)CPC.CN: activation energy 351 ± 3 kJ/mol  (loss of methylamine)
→ CCCN.CPC=C=O: activation energy 373 ± 3 kJ/mol
→ C=N.CCC(=O)CPC: activation energy 441 ± 3 kJ/mol

* * *

Reactions of C[C@H]1C[C@H]2C=CN1C2
→ C[C@H]1C[C@@H]2C[C@@H]2C=N1: activation energy 231 ± 9 kJ/mol  ([1,3] shift of a group)
→ C/C=C/C1CC=NC1: activation energy 255 ± 2 kJ/mol
→ C[C@H]1C[C@@H]2CN3[C@@H]2[C@@H]13: activation energy 290 ± 9 kJ/mol

* * *

Reactions of C1SNC2ON1S2
→ O=CNSCN=S: activation energy 84 ± 2 kJ/mol
→ O=NCSNC=S: activation energy 131 ± 3 kJ/mol
→ C=NOC([S-])[NH+]=S: activation energy 145 ± 9 kJ/mol

* * *

Reactions of CCC(C)(Cl)C(F)=C=O
→ C[C@]1(Cl)CCC(=O)[C@@H]1F: activation energy 229 ± 3 kJ/mol
→ CC[C@]1(Cl)C[C@]1(F)C=O: activation energy 239 ± 9 kJ/mol
→ C/C=C(/C)Cl.OC#CF: activation energy 339 ± 3 kJ/mol
→ C=C(Cl)CC.OC#CF: activation energy 347 ± 3 kJ/mol

* * *

Reactions of CC(Br)(CN)CSC#CO
→ CC1(C(N)Br)C[S+]1/[C-]=C/O: activation energy 187 ± 3 kJ/mol
→ Br.C/C(=C\SC#CO)CN: activation energy 204 ± 3 kJ/mol  (loss of hydrogen bromide)
→ Br.C=C(CN)CSC#CO: activation energy 208 ± 3 kJ/mol  (loss of hydrogen bromide)
→ Br.C/C(=C\N)CSC#CO: activation energy 212 ± 3 kJ/mol  (loss of hydrogen bromide)
→ CC(Br)(CN)C[S+]=C=C[O-]: activation energy 240 ± 3 kJ/mol  ([1,2] hydrogen shift)
→ C#CO.CC(Br)(C=S)CN: activation energy 388 ± 4 kJ/mol
→ C=N.CC(Br)CSC#CO: activation energy 442 ± 3 kJ/mol

* * *

Reactions of CC1C=NN1C=N
→ C/C=C/N=N/C=N: activation energy 136 ± 2 kJ/mol  (ring opening)
→ C/C=C\N=N\C=N: activation energy 162 ± 2 kJ/mol  (ring opening)
→ C#N.C/C=N\C=N: activation energy 171 ± 9 kJ/mol  (retro-[2+2] cycloaddition)
→ CC1=C[N-]N1C=[NH2+]: activation energy 194 ± 2 kJ/mol  ([1,4] hydrogen shift)
→ CC1=[N+](C=N)[N-]C1: activation energy 217 ± 2 kJ/mol  ([1,2] hydrogen shift)
→ C#N.CC1CN=N1: activation energy 234 ± 2 kJ/mol  (loss of hydrogen cyanide)
→ C#N.CC1C=NN1: activation energy 278 ± 2 kJ/mol  (loss of hydrogen cyanide)
→ [C-]#[N+]N(C=N)CC: activation energy 322 ± 2 kJ/mol

* * *

Reactions of OC1ONC=C=C1CCl
→ N=CC#CCCl.O=CO: activation energy 45 ± 3 kJ/mol  (retro-[4+2] cycloaddition)
→ O=CC(=C=CNO)CCl: activation energy 87 ± 3 kJ/mol

* * *

Reactions of CC(=S)C1(CO)[SiH2]C1=O
→ C/C(S)=C1/CO[SiH2]C1=O: activation energy 48 ± 3 kJ/mol
→ C=O.CC(=S)C1=C(O)[SiH2]1: activation energy 155 ± 3 kJ/mol  (loss of formaldehyde)

* * *

Reactions of CC1N=C1Br
→ CC(Br)C#N: activation energy 130 ± 9 kJ/mol

* * *

Reactions of CC=C=C=C(F)C(F)=S
→ CC=C=C1SC(F)=C1F: activation energy 122 ± 3 kJ/mol  (ring closure (ring of 4))
→ CC1C#CC(F)=C(F)S1: activation energy 162 ± 3 kJ/mol  (ring closure (ring of 6))
→ CC=C=C(F)C(F)=C=S: activation energy 242 ± 3 kJ/mol  ([1,3] shift of a group)
→ C=CC#CC(F)C(F)=S: activation energy 268 ± 3 kJ/mol  ([1,5] hydrogen shift)
→ CC#CC#CC(F)=S.F: activation energy 313 ± 3 kJ/mol  (loss of hydrogen fluoride)

* * *

Reactions of N[C@]1(SP)OC[C@H]1S
→ P[NH2+][C@]1([S-])OC[C@H]1S: activation energy 181 ± 2 kJ/mol  ([1,3] shift of a group)
→ C=O.N/C(=C/S)SP: activation energy 188 ± 3 kJ/mol  (retro-[2+2] cycloaddition)
→ C=CS.NC(=O)SP: activation energy 219 ± 2 kJ/mol  (retro-[2+2] cycloaddition)
→ NC(OCC=S)SP: activation energy 273 ± 2 kJ/mol
→ COC(N)(C=S)SP: activation energy 311 ± 2 kJ/mol